Calculated reactions, lowest barriers found (gas phase, electronic energies; products apart; from a machine-learned potential, ±3 kJ/mol)

{"reactant": "C[Si](C)(C)C(=O)CC=O", "reactions_kj_mol": [{"product": "C=CO[Si](C)(C)C.[C-]#[O+]", "barrier": 110, "reaction_energy": -83, "type": "loss of carbon monoxide"}, {"product": "C[Si](C)(C)CC=O.[C-]#[O+]", "barrier": 198, "reaction_energy": -28, "type": "loss of carbon monoxide"}, {"product": "C[Si](C)(C)/C(O)=C\\C=O", "barrier": 225, "reaction_energy": 0, "type": "[1,3] hydrogen shift"}, {"product": "C[Si](C)(C)/C(O)=C/C=O", "barrier": 231, "reaction_energy": -34, "type": "[1,3] hydrogen shift"}, {"product": "C[Si](C)(C)C(=O)/C=C\\O", "barrier": 255, "reaction_energy": -24, "type": "[1,3] hydrogen shift"}, {"product": "C[Si](C)(C)C(=O)/C=C/O", "barrier": 258, "reaction_energy": 12, "type": "[1,3] hydrogen shift"}, {"product": "CC1CC(=O)[Si](C)(C)O1", "barrier": 263, "reaction_energy": -125}, {"product": "C[Si]1(C)CC(=O)CC1=O.[H][H]", "barrier": 386, "reaction_energy": 78, "type": "loss of hydrogen"}]}